Calculated relative energies of isomers, kcal/mol (gas phase, no zero-point energy; best shapes found; machine-learned potential, ±0.6 kcal/mol)

| isomer | energy |
|---|---|
| C/C(=C/CP)C(=N)Cl | 0.0 |
| CC(/C=C/P)=C(\N)Cl | 4.5 |
| C/C(CC=P)=C(\N)Cl | 8.4 |
| CC1=C[C@@H](P)[C@@]1(N)Cl | 11.3 |